Loss of water, calculated (electronic energies, gas phase; products apart; closed-shell steps only; from a machine-learned potential)

barrier, reaction energy in kcal/mol
CC1=CC=CCN1O>>Cc1ccccn1.O  38.6 ± 0.6  -55.0 ± 0.6
CC[C@H](C)[C@@H](C)N(C)O>>CCC(C)/C(C)=N/C.O  60.8 ± 0.6  -27.0 ± 0.6
C=C1O[C@H](F)[C@@H](F)C[C@H]1O>>C=C1C=C[C@H](F)[C@@H](F)O1.O  65.3 ± 0.7  6.5 ± 0.7
CCN(O)C(O)(CF)NC>>C/C=N\C(O)(CF)NC.O  68.9 ± 0.7  -23.6 ± 0.7
CNC(=N)O>>CNC#N.O  70.7 ± 0.3  20.3 ± 0.3
C=C1CC[C@]1(C#N)[C@H](C)O>>C=CC1(C#N)CCC1=C.O  73.4 ± 0.7  18.7 ± 0.7